Computed reactions, easiest found (gas phase, electronic energies; products apart)

**N=NC(=O)C1(F)CC1=S**
* N#N.O[C]C1(F)CC1=S, Ea = 101 ± 3 kJ/mol; energy change -16 ± 3 kJ/mol  (loss of nitrogen)
* N=[NH+]/C([O-])=C(/F)C=C=S, Ea = 146 ± 3 kJ/mol; energy change -13 ± 9 kJ/mol
* NN1SC2=CC2(F)C1=O, Ea = 205 ± 3 kJ/mol; energy change +46 ± 3 kJ/mol